Loss of isocyanic acid: 8 computed examples (electronic energies, gas phase; products apart; closed-shell steps only; ±3 kJ/mol)

(reaction energy; kJ/mol)
C/C=C(/O)CC(C)OC#N>>C=CC/C(O)=C\C.N=C=O  -8
C/C=C(\O)SC(N)=O>>CCC(O)=S.N=C=O  +23
C=C(/C=C/C)CC(=N)O>>C=C(C)/C=C/C.N=C=O  +19
CCCSC(C)(CO)N=C=O>>CCCS/C(C)=C\O.N=C=O  +45
C/C=C(\O)SC(N)=O>>C/C=C(\O)S.N=C=O  +84
NC(=O)C1(C(=S)Cl)CC1>>N=C=O.SC(Cl)=C1CC1  +142
NC(=O)C1(C(=S)Cl)CC1>>N=C=O.S=C(Cl)C1CC1  +63
CPC(C)C(=N)O>>CCPC.N=C=O  +24